Calculated reactions, lowest barriers found (gas phase, no zero-point energy; products apart)

Reactions of NC(=C=NC=O)SN1CCO1

| product | barrier (kcal/mol) | reaction energy (kcal/mol) |
|---|---|---|
| NC(=C=NC=O)/[S+]=N/CC[O-] | 20.8 ± 2.2 | 19.2 ± 2.1 |

Reactions of COC(=N)C(=O)C1COO1

| product | barrier (kcal/mol) | reaction energy (kcal/mol) |
|---|---|---|
| C=O.COC(=N)C(=O)C=O | 25.5 ± 2.1 | -49.1 ± 0.7 |